Computed barriers and reaction energies (electronic energies, gas phase; products apart)

OC([CH:3]1C[P:2]1[CH3:1])=[O:4]>>OC(=[CH:3]C[P:2]=[CH2:1])[OH:4]
broken C1–H5, P2–C3; formed O4–H5
barrier 40 ± 1 kcal/mol; energy change +33 ± 1 kcal/mol

C[P:1]1C[CH:2]1C(=[O:3])[OH:4]>>C[PH:1]C[CH:2]1C(=[O:4])[O:3]1
broken P1–C2, O4–H5; formed P1–H5, C2–O3
barrier 56 ± 1 kcal/mol; energy change +34 ± 1 kcal/mol

C[P:1]1C[CH:2]1[C:3](=O)[OH:4]>>C[P:1](C[CH:2]=[C:3]=O)[OH:4]
broken P1–C2, C3–O4; formed P1–O4
barrier 60 ± 2 kcal/mol; energy change +9 ± 1 kcal/mol

CP1C[CH:1]1[C:2](=O)[OH:3]>>CP1C[CH2:1]1.O=[C:2]=[O:3]
broken C1–C2, O3–H4; formed C1–H4
barrier 61 ± 1 kcal/mol; energy change -1 ± 1 kcal/mol

CP1C[CH:1]1[C:2](=O)[OH:3]>>CP1C[C:1]1=[C:2]=O.[OH2:3]
broken C1–H4, C2–O3; formed O3–H4
barrier 80 ± 1 kcal/mol; energy change +43 ± 1 kcal/mol